Lowest calculated barriers found (electronic energies, gas phase; relative to separate molecules; products apart, ions in contact; machine-learned potential)

# CC#CC1=C(C)C1(C)C

| product | barrier (kcal/mol) | reaction energy (kcal/mol) |
|---|---|---|
| C=C1C(=C=CC)C1(C)C | 52.7 ± 0.4 | 1.4 ± 0.4 |
| C=C=C(C#CC)C(C)C | 65.6 ± 2.1 | -12.4 ± 0.4 |
| C=C(C)/C(C#CC)=C\C | 74.3 ± 0.4 | -25.9 ± 0.4 |
| CC(C)=C=C1C(C)=C1C | 96.9 ± 0.4 | 6.1 ± 0.4 |

# C=N/C(O)=C\C(Cl)NC

| product | barrier (kcal/mol) | reaction energy (kcal/mol) |
|---|---|---|
| C=N/C(O)=C\C=[NH+]\C.[Cl-] | 12.7 ± 0.7 | -3.2 ± 0.6 |
| C=NC(=O)/C=C/Cl.CN | 57.5 ± 0.6 | 12.1 ± 0.6 |
| C=N.C=NC(O)/C=C/Cl | 67.5 ± 0.7 | 29.3 ± 0.6 |

# C=CC#CC(O)(CC)N=C

| product | barrier (kcal/mol) | reaction energy (kcal/mol) |
|---|---|---|
| C=C.C=CC#C/C(O)=N/C | 54.4 ± 0.7 | 18.9 ± 0.7 |
| C=C.C=CC=C=C(O)N=C | 61.7 ± 0.7 | 25.9 ± 0.7 |
| C=NC1(CC)OC1=C=CC | 69.6 ± 0.7 | 17.0 ± 0.7 |
| C#CC=C.C=NC(=O)CC | 74.2 ± 0.8 | 7.7 ± 0.7 |
| C=CC#CC(=O)N=C.CC | 89.1 ± 0.7 | 9.3 ± 0.7 |

# O[C@]12CBO[C@H]1O2

| product | barrier (kcal/mol) | reaction energy (kcal/mol) |
|---|---|---|
| O=C1CBOC1O | 27.3 ± 0.5 | -19.4 ± 0.5 |
| B=O.C=C(O)C=O | 33.5 ± 0.5 | -1.2 ± 0.5 |
| OC1=CBOC1O | 45.0 ± 0.5 | -17.2 ± 0.5 |
| CBOC1OC1=O | 82.7 ± 0.5 | 7.1 ± 0.5 |

# C=C(C)C(C)/C(P)=C/C=S

| product | barrier (kcal/mol) | reaction energy (kcal/mol) |
|---|---|---|
| C=C(C)C(C)C(=P)/C=C\S | 15.9 ± 0.7 | -0.1 ± 0.7 |
| C=C(C)[C@H](C)C(=P)[C@H]1CS1 | 39.9 ± 2.1 | 1.0 ± 0.7 |
| C[C@H]1/C(=C/C=S)PC[C@H]1C | 51.6 ± 2.1 | -23.1 ± 0.7 |
| C=C1C[C@H](C=S)[C@@H](P)[C@H]1C | 57.8 ± 2.1 | -9.7 ± 0.7 |
| C#CC.C/C=C(/P)CC=S | 72.6 ± 0.7 | 41.2 ± 0.7 |
| C/C=C(/P)CC=S.C=C=C | 74.2 ± 0.7 | 42.6 ± 0.7 |

# O[C@H](S)[C@@H]1CNCS1

| product | barrier (kcal/mol) | reaction energy (kcal/mol) |
|---|---|---|
| C=NC[C@H](S)[C@H](O)S | 44.9 ± 0.6 | 15.1 ± 0.6 |
| O.S=CC1CNCS1 | 47.9 ± 0.6 | 13.7 ± 0.6 |
| O=CC1CNCS1.S | 53.9 ± 0.6 | 16.7 ± 0.6 |
| O[C@H](S)[C@@H]1C[NH2+][CH-]S1 | 81.1 ± 0.6 | 55.3 ± 0.6 |
| O/C(S)=C\CNCS | 82.3 ± 2.1 | 19.7 ± 0.6 |

# C=C=CN.[CH2-][S+](C)C

| product | barrier (kcal/mol) | reaction energy (kcal/mol) |
|---|---|---|
| [CH2-]/C(=C\N)C[S+](C)C | 16.7 ± 0.6 | -16.9 ± 0.6 |
| C=[C-]C(N)C[S+](C)C | 32.2 ± 0.6 | 4.3 ± 0.6 |

# COCSC(C)Cl

| product | barrier (kcal/mol) | reaction energy (kcal/mol) |
|---|---|---|
| C=CSCOC.Cl | 46.5 ± 0.5 | 18.0 ± 0.5 |
| CC(=S)Cl.COC | 64.4 ± 0.5 | 18.5 ± 0.5 |
| C=CCl.COCS | 74.7 ± 2.1 | 24.4 ± 0.5 |
| C=O.CSC(C)Cl | 78.2 ± 0.5 | 7.8 ± 0.5 |
| COCSCCCl | 101.3 ± 0.5 | 0.6 ± 0.5 |

# BCC1C=C2OC=C2CN1

| product | barrier (kcal/mol) | reaction energy (kcal/mol) |
|---|---|---|
| BCC1C=C=C(C=O)CN1 | 34.1 ± 0.7 | -0.9 ± 0.7 |
| C1NC2C[BH-]3C4C1=C(C2)[O+]34 | 43.7 ± 0.7 | -20.7 ± 0.7 |
| [BH2-]1CC2C=C3OC=C3C[NH+]12 | 61.4 ± 0.7 | -13.1 ± 0.7 |
| BCC(/C=C1\C=CO1)N=C | 77.0 ± 0.7 | 7.4 ± 0.7 |

# C#CNC1=CN1

| product | barrier (kcal/mol) | reaction energy (kcal/mol) |
|---|---|---|
| C#CN[C]C=N | 15.5 ± 0.4 | -18.7 ± 0.4 |
| N=C1C=C[C]N1 | 20.3 ± 0.4 | -69.2 ± 0.4 |

# C=CC(C)(CN(N)N)OC=N

| product | barrier (kcal/mol) | reaction energy (kcal/mol) |
|---|---|---|
| C/C(=C\CNC=O)CN(N)N | 36.2 ± 0.8 | -17.3 ± 0.8 |
| C=CC(=C)CN(N)N.NC=O | 45.1 ± 0.8 | -2.1 ± 0.8 |
| C/C=C(\C)CN(N)N.N=C=O | 49.2 ± 0.8 | -10.9 ± 0.8 |
| C=CC(C)(CN=N)OC=N.N | 54.9 ± 0.8 | -7.3 ± 0.8 |
| C=CC(C)(O)CN(N)N.[C-]#[NH+] | 78.9 ± 0.8 | 23.5 ± 0.8 |

# N/C(O)=C(\N)C=C=S

| product | barrier (kcal/mol) | reaction energy (kcal/mol) |
|---|---|---|
| NC(=O)/C(N)=C\C=S | 19.0 ± 2.1 | -31.6 ± 0.6 |
| Nc1cc(S)oc1N | 38.9 ± 0.6 | -19.8 ± 0.6 |
| N=C(O)C1(N)C=C1S | 43.6 ± 0.6 | 17.4 ± 0.6 |